Loss of hydrogen fluoride, calculated barrier and reaction energy (gas phase, electronic energies; products apart; closed-shell steps only; machine-learned potential, ±0.6 kcal/mol)

barrier, reaction energy in kcal/mol
COCOCCF | C=COCOC.F | 67 | 8
COCOCC(F)F | COCO/C=C/F.F | 73 | 23
CO/C(S)=C/C(O)(F)OO | CO/C(S)=C/C(=O)OO.F | 40 | -8
C[C@H](OCCl)[C@H](N)F | C/C(=C/N)OCCl.F | 76 | 20
C#CCOCOCC(F)F | C#CCOCO/C=C/F.F | 74 | 22